Calculated start, saddle point and product (electronic energies, gas phase; ±0.6 kcal/mol)

N/N=C1/CC(F)=CO1 → N=N[C]C/C(F)=C\O

Start (Å)
N 1.53 0.72 1.99
N 0.27 0.94 1.44
C 0.01 0.34 0.36
C -1.24 0.47 -0.47
C -0.92 -0.51 -1.55
F -1.76 -0.76 -2.55
C 0.27 -1.05 -1.36
O 0.89 -0.57 -0.22
H 1.89 -0.21 1.78
H 1.46 0.85 2.98
H -1.36 1.49 -0.85
H -2.13 0.21 0.10
H 0.82 -1.78 -1.94

Saddle point (Å), 58.3 kcal/mol above the start
N 1.45 0.68 1.88
N 0.21 0.99 1.49
C -0.53 0.98 0.60
C -1.35 0.64 -0.53
C -0.64 -0.49 -1.24
F -1.39 -0.88 -2.32
C 0.54 -1.09 -0.99
O 1.43 -0.89 -0.06
H 1.61 -0.13 1.08
H 1.43 0.41 2.85
H -1.49 1.50 -1.18
H -2.34 0.32 -0.18
H 0.78 -1.88 -1.72

Product (Å), 38.0 kcal/mol from the start
N 1.35 0.92 2.18
N 0.31 1.01 1.47
C -0.53 1.25 0.67
C -1.26 0.64 -0.46
C -0.58 -0.49 -1.17
F -1.39 -0.89 -2.19
C 0.57 -1.16 -1.07
O 1.61 -1.05 -0.21
H 1.52 -0.37 0.46
H 1.09 0.52 3.07
H -1.50 1.41 -1.18
H -2.22 0.29 -0.07
H 0.73 -1.94 -1.79

Bond lengths, start to saddle to product (Å; atoms in order): N1–H9 1.01, 1.14, 2.16; C3–O8 1.39, 2.78, 3.26; O8–H9 2.26, 1.38, 0.96